Computed reactions, easiest found (electronic energies, gas phase; relative to separate molecules; products apart, ions in contact; closed-shell steps only; from a machine-learned potential)

reaction, barrier, reaction energy (eV)
N#C/C=C\C([O-])O>>N#C[CH-]C(O)C=O,0.65 ± 0.02,+0.04 ± 0.02
C=C(S)B(C)O.FC1C=CN1>>CB(O)C(=S)C[C@@H]1C[C@H](F)N1,0.63 ± 0.03,-1.54 ± 0.03
C=C(S)B(C)O.FC1C=CN1>>CB(O)C(=S)C[C@@H]1C[C@@H](F)N1,0.79 ± 0.03,-1.46 ± 0.03
C=C(S)B(C)O.FC1C=CN1>>CB(O)[C@@H](S)C[C@H]1C=N[C@H]1F,1.08 ± 0.03,-1.24 ± 0.03
C=C(S)B(C)O.FC1C=CN1>>C=C(S)B(C)O[C@@H]1C[C@H](F)N1,1.64 ± 0.03,-1.20 ± 0.03
C=C(S)B(C)O.FC1C=CN1>>CB(O)[C@@](C)(S)[C@H]1C=C(F)N1,1.75 ± 0.03,-1.05 ± 0.03
COC1=C(F)C1(N=O)OC>>COc1noc(F)c1OC,1.24 ± 0.09,-3.34 ± 0.03
COC1=C(F)C1(N=O)OC>>C=O.COC1=C(F)C/1=N\O,1.99 ± 0.03,+0.04 ± 0.03
COC1=C(F)C1(N=O)OC>>C=O.COC1=C(N=O)C1F,2.09 ± 0.03,+0.27 ± 0.04
COC1=C(F)C1(N=O)OC>>COC(F)=C=C(N=O)OC,2.11 ± 0.09,-1.01 ± 0.03
COC1=C(F)C1(N=O)OC>>COC1(OC)C(F)=C1N=O,2.48 ± 0.03,+0.10 ± 0.03
CC(=O)[SH+]Cc1cccs1>>CC(=O)SCC1C=CC=[S+]1,0.97 ± 0.03,-0.36 ± 0.03
CC(=O)[SH+]Cc1cccs1>>C1=CC2(CS2)[S+]=C1.CC=O,2.81 ± 0.09,+0.70 ± 0.03
C=COCON.O=C=CP1OS1>>C=COCONC(=O)CP1OS1,1.79 ± 0.04,-1.21 ± 0.04
C=COCON.O=C=CP1OS1>>NOCO/C=C\C(=O)CP1OS1,2.08 ± 0.04,-1.09 ± 0.04
C=COCON.O=C=CP1OS1>>C=CO[C@@H](ON)[C@H](C=O)P1OS1,2.77 ± 0.04,-0.77 ± 0.04
CN[C@@H](O)[C@H](N=O)C(C)C>>CC(C)/C=N/O.CNC=O,0.98 ± 0.03,-0.78 ± 0.03
CN[C@@H](O)[C@H](N=O)C(C)C>>CNC(O)O/N=C\C(C)C,1.62 ± 0.03,-0.75 ± 0.03
CN[C@@H](O)[C@H](N=O)C(C)C>>CC(C)C(C=O)N=O.CN,1.75 ± 0.03,+0.70 ± 0.03
CN[C@@H](O)[C@H](N=O)C(C)C>>C/N=C(\O)C(NO)C(C)C,1.86 ± 0.03,-0.76 ± 0.03
CN[C@@H](O)[C@H](N=O)C(C)C>>CC(C)/C(C=O)=N/O.CN,1.86 ± 0.03,-0.10 ± 0.03